Easiest reactions found, calculated (gas phase, no zero-point energy; products apart; machine-learned potential, ±0.6 kcal/mol)

# CN(C=C=O)C(O)O

| product | barrier (kcal/mol) | reaction energy (kcal/mol) | kind |
|---|---|---|---|
| CNC=C=O.O=CO | 35.9 | 2.5 | loss of formic acid |
| CN(C=O)C=C=O.O | 36.6 | -5.9 | loss of water |
| C=NC.O=CO.[C-]#[O+] | 43.6 | -6.1 |  |
| C/N=C\C=O.O=CO | 44.3 | -2.8 | loss of formic acid |
| CN1C=C(O)OC1O | 48.7 | -8.2 |  |